Calculated reaction energies (gas phase, no zero-point energy; relative to the pair in contact; from a machine-learned potential, ±1.2 kJ/mol)

reactant: C[CH:1]=[O:2].[SH-:3]
product: C[CH:1]([OH:2])[S-:3]
bonds: broken S3–H4; formed C1–S3, O2–H4
reaction energy: -18 kJ/mol